Easiest computed reactions found for C#CC#N, by partner (gas phase, electronic energies; relative to separate molecules; from a machine-learned potential, ±0.5 kcal/mol)

| partner | products | barrier (kcal/mol) | reaction energy (kcal/mol) |
|---|---|---|---|
| hydroxyborane | C=C(BO)C#N | 19 | -54 |
| dimethylamine | [CH-]=C(C#N)[NH+](C)C | 22 | +15 |
| hydroxylamine | N#C/[C-]=C\[NH2+]O | 22 | +15 |
| acetic acid | C#CC(=N)OC(C)=O | 25 | +1 |
| methanol | CO/C=C/C#N | 38 | -39 |
| hydrogen sulfide | N=C=C=CS | 44 | -1 |